Isomers by computed energy, kcal/mol (gas phase, electronic energies; best shapes found; ±0.6 kcal/mol)

C[C@@H]1CCS[C@@H](Br)C1 < C[C@@H]1S[C@@H](Br)C[C@@H]1C < C=C[C@@H](C)C[C@@H](S)Br
0.0, 1.6, 22.9

N=C=C(C=S)C(=O)Br < N=C(C#CBr)SC=O < N=C=C=C(Br)SC=O < N=C=C=C(Br)OC=S < [NH-]C1=C=C(Br)OC=[S+]1
0.0, 29.0, 30.4, 43.2, 63.4

C[SiH2]N[Si@@]1(C)N[Si@@H]1F < C[SiH2][SiH](F)N[Si](C)=N < C[Si@@H]1NN[Si@H](C)[Si@@H]1F < C[SiH2][SiH](F)[Si]1(C)NN1 < C[Si-]1N[NH+]1[SiH2][SiH](C)F < C[SiH2][NH+]1N[Si]1(C)[SiH-]F
0.0, 19.3, 51.1, 80.0, 83.7, 94.7

COC(C)/C=C(\C)Cl < C=C(Cl)CC(C)OC < CO[C@@H](C)[C@H]1C[C@H]1Cl
0.0, 1.1, 10.8

C/C=C(\NC)NC(C)=N < C=C/C(=N\C)C(C)(N)N < C=CC(N)(NC)C(C)=N < CN[C@@]12CCN[C@]1(C)N2 < C=C[C@@]1(NC)N[C@@]1(C)N < C=C=C(NC)C(C)(N)N
0.0, 9.1, 9.4, 12.4, 23.2, 23.4

CCC#CCC(C)=C=CO < C=C=C(CC)C(O)C#CC < C=C=C(CC)C1O/C1=C/C
0.0, 1.4, 5.0